Isomers by computed energy, kcal/mol (gas phase, electronic energies; best shapes found; ±0.6 kcal/mol)

NC1=CN[SiH2]CN1[SiH3]  0.0
N=C1C(N)[SiH2]CN1[SiH3]  7.5
N=CC(=N)[SiH2]CN[SiH3]  30.4
N=CC1(N)[SiH2]CN1[SiH3]  35.5
N=CC1(N)[SiH-]C[NH+]1[SiH3]  68.5